[R]C=C=O with phosphine (addition): calculated barriers against R (electronic energies, gas phase; relative to separate molecules; lowest routes found; ±0.5 kcal/mol)

R = cyano: N#CC=C=O.P → N#CC(P)C=O

barrier relative to R = H, reaction energy (kcal/mol)
methoxy: -19.1, -33.4
hydroxy: -17.4, -38.2
amino: -16.1, -27.1
methylthio: -9.8, -24.4
mercapto: -9.2, -24.3
4-(trifluoromethyl)phenyl: -7.3, -21.1
vinyl: -7.1, -21.0
benzyl: -5.5, -25.6
carboxymethyl: -4.5, -26.7
isopropyl: -4.2, -24.4
2-hydroxyethyl: -3.5, -24.9
cyano: -3.2, -21.8
difluoromethyl: -0.7, -23.8
H: 0.0, -23.6
acetyl: 0.1, -18.3
trifluoromethyl: 1.2, -22.5
formyl: 2.2, -16.6
silyl: 6.0, -16.4
trimethylsilyl: 6.0, -17.7
(R = H: 44.3 kcal/mol)